Easiest reactions found, calculated (electronic energies, gas phase; reactants and products apart; machine-learned potential)

From NC1(Cl)C=N1

| product | barrier (kcal/mol) | reaction energy (kcal/mol) | kind |
|---|---|---|---|
| NC1=NC1Cl | 24 ± 1 | -10 ± 1 | [1,3] shift of a group |
| N=CC(=N)Cl | 24 ± 2 | -29 ± 1 |  |
| Cl.N=C1C=N1 | 34 ± 1 | 21 ± 1 | loss of hydrogen chloride |
| [CH]/N=C(\N)Cl | 41 ± 1 | 16 ± 1 | ring opening |


From CNC(C[SiH3])SC

| product | barrier (kcal/mol) | reaction energy (kcal/mol) | kind |
|---|---|---|---|
| C=CNC.CS[SiH3] | 38 ± 1 | 7 ± 1 |  |
| C/N=C\C[SiH3].CS | 44 ± 1 | 19 ± 1 | loss of methanethiol |
| CN.CS/C=C/[SiH3] | 63 ± 1 | 19 ± 1 | loss of methylamine |


From CC1=C=C(S)C(C)=C1

| product | barrier (kcal/mol) | reaction energy (kcal/mol) | kind |
|---|---|---|---|
| CC1=CC(=S)C(C)=C1 | 15 ± 2 | -68 ± 2 | [1,3] hydrogen shift |
| C=C1C=C(C)C(S)=C1 | 35 ± 2 | -66 ± 2 | [1,3] hydrogen shift |
| C=C1C=C(C)C=C1S | 64 ± 2 | -64 ± 2 | [1,5] hydrogen shift |


From OC1=C[C@@H]2O[C@H]12.SCC1=CCC1

| product | barrier (kcal/mol) | reaction energy (kcal/mol) | kind |
|---|---|---|---|
| O[C@]1([C@@H]2CC=C2CS)C[C@@H]2O[C@@H]21 | 25 ± 1 | -46 ± 1 | addition |
| SCC1(OC2=C[C@@H]3O[C@H]23)CCC1 | 38 ± 1 | -22 ± 1 | addition |
| O[C@]1(C2(CS)CCC2)C=C2O[C@@H]21 | 73 ± 2 | 30 ± 1 | addition |


From CC#C/C([SiH3])=C(\C)OC

| product | barrier (kcal/mol) | reaction energy (kcal/mol) | kind |
|---|---|---|---|
| C=C(OC)C([SiH3])=C=CC | 52 ± 1 | 2 ± 1 | [1,5] hydrogen shift |
| CC=C=C([SiH3])C1(C)CO1 | 83 ± 1 | 5 ± 1 |  |